Calculated reactions, lowest barriers found (electronic energies, gas phase; products apart; from a machine-learned potential, ±1.8 kJ/mol)

reaction, barrier, reaction energy (kJ/mol)
C=COCC#N>>C=C=NCC=O  189  46
C=COCC#N>>O=CCC1=NC1  257  84
C=COCC#N>>C=C=N.C=C=O  290  105
C=COCC#N>>C#C.N#CCO  353  138
C=COCC#N>>C=C=NC1CO1  362  125